Loss of hydrogen fluoride, calculated barrier and reaction energy (gas phase, electronic energies; products apart; closed-shell steps only)

barrier, reaction energy in eV
- CN1CCNC1F → CN1C=NCC1.F: 1.06 ± 0.02, +0.34 ± 0.02
- C=C(C)NC(F)S → C=C(C)NC=S.F: 1.48 ± 0.02, -0.08 ± 0.02
- O/C=C/[NH2+][B-](F)(F)F → F.O/C=C/NB(F)F: 1.78 ± 0.02, +1.18 ± 0.02
- [BH3-]C(F)C=[N+](C)C → B/C=C/N(C)C.F: 1.86 ± 0.02, -0.91 ± 0.02
- CC(C)=NC(F)CN → C=C(C)/N=C\CN.F: 1.99 ± 0.03, +0.88 ± 0.02
- CO[C@@H]1C(F)=NN[C@H]1F → COC1C=NN=C1F.F: 2.21 ± 0.03, +0.70 ± 0.03
- C=C(C)[C@@](C)(C=N)[C@@](C)(F)[SiH3] → C=C(C)C(C)(C=N)C(=C)[SiH3].F: 2.27 ± 0.03, +0.46 ± 0.03
- FC(=S)N1CSCP1 → F.S=C1N2CSCP12: 2.51 ± 0.03, +1.16 ± 0.03
- C/C(=C\C(F)F)[N+](=O)[O-] → C=C(/C=C/F)[N+](=O)[O-].F: 2.95 ± 0.03, +0.84 ± 0.03
- C#CCC(=O)[C@@H]1C[C@]1(C)F → C#CCC(=O)C1CC1=C.F: 2.99 ± 0.03, +1.06 ± 0.03
- CC1(F)CN(CO)C1 → CC1=CN(CO)C1.F: 3.01 ± 0.02, +0.90 ± 0.02
- CC(F)(Cl)Br → C=C(Cl)Br.F: 3.02 ± 0.02, +0.75 ± 0.02
- C/C(F)=C\S → CC#CS.F: 3.16 ± 0.02, +1.13 ± 0.02
- CN1CCNC1F → CN1C[C@@H]2N[C@@H]21.F: 3.22 ± 0.02, +2.28 ± 0.02
- C=C(F)O[C@@H]1C[C@@H]1F → C=C(F)OC1C=C1.F: 3.29 ± 0.02, +1.12 ± 0.02
- C/C(=C/C(F)F)CF → CC(=C=CF)CF.F: 3.29 ± 0.02, +1.45 ± 0.02
- CC/C=C/C=C\CF → C=C=C/C=C/CC.F: 3.32 ± 0.03, +0.95 ± 0.03
- F/C=C/C=C/C1CC1 → C#C/C=C/C1CC1.F: 3.34 ± 0.02, +1.10 ± 0.02
- C=C(C)/C(C)=C/C(F)F → C=C(C)C(C)=C=CF.F: 3.37 ± 0.03, +1.43 ± 0.03
- CS/C(C)=C\C(F)F → CSC(C)=C=CF.F: 3.43 ± 0.03, +1.39 ± 0.02
- C/C(=C\C(F)F)CF → CC(=C=CF)CF.F: 3.44 ± 0.02, +1.48 ± 0.02
- N[C@@H]1C[C@]1(F)Br → F.NC1=C(Br)C1: 3.50 ± 0.02, +1.27 ± 0.02
- FC(F)/C=C/C=C/C1CO1 → F.FC=C=C/C=C/C1CO1: 3.51 ± 0.03, +1.56 ± 0.03
- C/C=C/C(F)F → CC=C=CF.F: 3.52 ± 0.02, +1.56 ± 0.02
- C/C(=C\CC(=O)O)C(F)(F)F → CC(/C=C/C(=O)O)=C(F)F.F: 3.57 ± 0.03, +0.97 ± 0.03